Loss of methanol, calculated reaction energy (electronic energies, gas phase; products apart; closed-shell steps only; ±0.6 kcal/mol)

(reaction energy; kcal/mol)
- CO/C(O)=C\CC#N → CO.N#CCC=C=O: 16.8
- COC(O)OCCl → CO.O=COCCl: 5.9
- CO/C(O)=C1\CC1(C)C → CC1(C)CC1=C=O.CO: 13.3
- COC(O)(CF)CCO → CO.O=C(CF)CCO: 11.0
- CCCC(C)(N)OC → CCCC(C)=N.CO: 13.7
- COC(NCCl)C(=S)Br → CO.S=C(Br)/C=N/CCl: 14.2
- CO[C@@H]1C=C[C@@H](N)[C@H]1C → CC1C=CC=C1N.CO: 7.5
- CC#CC(C)C(C)(C)OC → CC#CC(C)=C(C)C.CO: 13.1
- COC(=O)[C@@H]1CC[C@@H](OC)C1=O → CO.COC1CCC(=C=O)C1=O: 34.3
- CO[C@@H]1CC[C@H](F)C1=O → CO.O=C1C=CCC1F: 10.8
- C[C@@H]([SiH3])[C@@](C)(O)CO → CC(=O)C(C)[SiH3].CO: 11.3
- CC(C)N(C)C(O)F → CC(C)/N=C\F.CO: 21.5